Calculated reaction path (gas phase, no zero-point energy; machine-learned potential, ±0.03 eV)

C=NC(=C)C(C)(C)CS → C=NC1(C)SCC1(C)C

Start (Å)
C 1.46 -2.13 1.06
N 0.61 -1.74 0.20
C -0.23 -0.66 0.54
C -0.96 -0.68 1.66
C -0.28 0.42 -0.52
C -1.18 1.58 -0.11
C -0.81 -0.19 -1.82
C 1.15 0.91 -0.80
S 1.99 1.74 0.58
H 2.09 -2.98 0.84
H 1.58 -1.64 2.03
H -1.64 0.11 1.91
H -0.91 -1.53 2.33
H -2.21 1.25 0.01
H -0.85 2.04 0.82
H -1.16 2.35 -0.89
H -1.83 -0.55 -1.68
H -0.83 0.57 -2.60
H -0.19 -1.02 -2.15
H 1.12 1.66 -1.59
H 1.76 0.08 -1.14
H 1.82 0.77 1.48

Saddle point (Å), 1.63 eV above the start
C 1.59 -2.09 0.52
N 0.38 -1.74 0.45
C -0.27 -0.62 0.62
C -0.71 -0.24 1.95
C -0.31 0.36 -0.49
C -1.26 1.51 -0.24
C -0.59 -0.29 -1.85
C 1.20 0.89 -0.49
S 1.98 1.23 1.09
H 1.86 -3.11 0.29
H 2.33 -1.33 0.81
H -1.68 0.26 1.98
H -0.63 -1.04 2.68
H -2.29 1.17 -0.10
H -0.95 2.09 0.63
H -1.24 2.17 -1.10
H -1.63 -0.61 -1.93
H -0.39 0.44 -2.63
H 0.06 -1.15 -2.02
H 1.17 1.79 -1.12
H 1.76 0.13 -1.03
H 0.10 0.54 2.14

Product (Å), -0.23 eV from the start
C 1.46 -2.29 0.56
N 0.35 -1.70 0.45
C 0.20 -0.30 0.76
C -0.77 -0.20 1.92
C -0.12 0.52 -0.55
C -1.04 1.70 -0.27
C -0.66 -0.30 -1.71
C 1.33 1.01 -0.74
S 1.76 0.69 1.00
H 1.51 -3.35 0.34
H 2.37 -1.77 0.86
H -1.71 -0.69 1.65
H -0.36 -0.73 2.78
H -2.03 1.36 0.01
H -0.64 2.34 0.52
H -1.13 2.30 -1.18
H -1.64 -0.72 -1.46
H -0.78 0.34 -2.58
H -0.00 -1.12 -1.96
H 1.43 2.06 -1.03
H 1.91 0.38 -1.42
H -0.96 0.83 2.20

Changing bonds at start, saddle and product (Å; atoms numbered as listed): S9-H22 1.34, 2.26, 2.97; C3-S9 3.27, 2.95, 1.86; C4-H22 3.14, 1.14, 1.09


N#CC12[CH-][S+]1N2 → N#CC(=N)C=S

Start (Å)
N 1.27 -2.40 0.79
C 0.78 -1.40 0.45
C 0.15 -0.20 0.04
C 0.28 0.61 -1.04
S -0.95 1.70 -0.46
N -0.79 0.53 0.82
H 0.95 0.68 -1.87
H -1.65 0.04 1.05

Saddle point (Å), 1.13 eV above the start
N 0.53 -2.66 0.26
C 0.25 -1.54 0.11
C -0.09 -0.17 -0.06
C 0.64 0.84 -0.66
S -0.04 2.25 0.00
N -1.24 0.38 0.43
H 1.37 0.79 -1.44
H -1.55 -0.06 1.31

Product (Å), -0.34 eV from the start
N 0.76 -2.46 0.05
C 0.31 -1.40 0.08
C -0.26 -0.06 0.12
C 0.57 1.00 -0.51
S 0.33 2.58 -0.29
N -1.40 0.19 0.64
H 1.38 0.64 -1.13
H -1.82 -0.66 1.01

Bond lengths, start to saddle to product (Å; atoms in order): C3-S5 2.25, 2.42, 2.74; S5-N6 1.75, 2.26, 3.09